Calculated start, saddle point and product (electronic energies, gas phase; machine-learned potential, ±0.6 kcal/mol)

C=CCC(=C)CNC → C=C1CC(C)N(C)C1

Reactant (Å):
C -2.746 -0.177 -1.666
C -1.584 -0.497 -1.098
C -1.404 -0.673 0.383
C -0.418 0.297 0.994
C -0.826 1.409 1.610
C 1.043 -0.034 0.898
N 1.492 -0.087 -0.489
C 2.915 -0.369 -0.589
H -2.835 -0.066 -2.737
H -3.639 -0.025 -1.074
H -0.700 -0.646 -1.705
H -1.057 -1.691 0.578
H -2.373 -0.555 0.871
H -0.117 2.103 2.041
H -1.877 1.648 1.700
H 1.621 0.685 1.498
H 1.217 -1.024 1.330
H 1.291 0.805 -0.924
H 3.542 0.331 -0.024
H 3.218 -0.342 -1.634
H 3.107 -1.372 -0.210

Transition state (Å), 51.5 kcal/mol above it:
C -1.168 0.526 -1.718
C -0.608 -0.563 -0.860
C -1.205 -0.750 0.541
C -0.472 0.231 1.411
C -0.970 0.994 2.378
C 0.948 0.256 0.923
N 0.815 0.073 -0.533
C 1.952 -0.539 -1.210
H -1.365 0.228 -2.744
H -2.040 1.012 -1.280
H -0.406 -1.508 -1.362
H -1.010 -1.763 0.905
H -2.278 -0.586 0.538
H -0.349 1.701 2.912
H -2.010 0.929 2.658
H 1.477 1.178 1.151
H 1.511 -0.588 1.334
H 0.350 0.951 -1.132
H 2.853 0.043 -1.021
H 1.747 -0.546 -2.278
H 2.102 -1.559 -0.858

Product (Å), at -17.9 kcal/mol:
C -1.055 -0.008 -2.066
C -0.419 -0.382 -0.745
C -1.352 -0.231 0.455
C -0.404 -0.027 1.612
C -0.699 -0.043 2.908
C 0.967 0.189 1.020
N 0.697 0.492 -0.381
C 1.868 0.322 -1.212
H -1.940 -0.620 -2.241
H -1.353 1.041 -2.047
H -0.068 -1.429 -0.791
H -2.008 -1.089 0.591
H -1.972 0.657 0.318
H 0.061 0.136 3.656
H -1.705 -0.232 3.256
H 1.523 0.995 1.497
H 1.559 -0.738 1.118
H -0.377 -0.161 -2.904
H 2.677 0.941 -0.829
H 1.660 0.635 -2.232
H 2.213 -0.724 -1.228

Bond lengths, start to saddle to product (Å; atoms in order): N7-H18 1.01, 1.16, 2.82; C1-H18 4.22, 1.68, 1.09; C2-N7 3.16, 1.59, 1.46